Calculated relative energies of isomers, kJ/mol (electronic energies, gas phase; best shapes found; ±3 kJ/mol)

isomer,energy
CC(=O)C(CC=O)C(=O)O,0
CC(=O)C(/C=C/O)C(=O)O,44
C=C(O)C(CC=O)C(=O)O,46

---

isomer,energy
C[C@@H]1C[C@@H](C(=O)O)CN1,0
C[C@@H]1C[C@H](CN)C(=O)O1,1
C=CCC(CN)C(=O)O,56
C=CCC(CN)=C(O)O,137
C=CCC1CNC1(O)O,161
C=CCO/C(O)=C/CN,207

---

isomer,energy
C=CNCC(C)(O)P(N)Cl,0
C/C=N/CC(O)(Cl)P(C)N,47
C=CNCC(O)(Cl)P(C)N,73

---

isomer,energy
CCC1=CSC(C)O1,0
C=CSCC(=O)CC,14
C=CO/C(=C\S)CC,89
C/C=[S+]\C=C(/[O-])CC,102
C=COC(C=S)CC,102
CCC1C=[S+][C-](C)O1,169